Loss of hydrogen cyanide: 5 computed examples (electronic energies, gas phase; relative to the pair in contact; products in contact; closed-shell steps only; from a machine-learned potential, ±2 kJ/mol)

reaction energy in kJ/mol
CP(C)/C=C/C#N.[Cl-] → C#CP(C)C.C#N.[Cl-]: 116
COC(=O)/C=C\C#N.[Br-] → C#CC(=O)OC.C#N.[Br-]: 155
N#C/C=C/C1CCC1.[Cl-] → C#CC1CCC1.C#N.[Cl-]: 132
C=C(C)/C=C/C#N.[Cl-] → C#CC(=C)C.C#N.[Cl-]: 159
N#C/C=C/C1CC1.[Cl-] → C#CC1CC1.C#N.[Cl-]: 152